Easiest reactions found, calculated (gas phase, no zero-point energy; reactants and products apart; closed-shell steps only; from a machine-learned potential)

reaction, reaction energy, barrier (kJ/mol)
CC(=O)O.CP(C)CN -> CC(=O)NCP(C)C.O | -24 ± 3 | 168 ± 3
CC(=O)O.CP(C)CN -> CC(=O)CP(C)CN.O | 35 ± 3 | 241 ± 3
CC(=O)O.CP(C)CN -> C.CP(C)CNC(=O)O | -52 ± 3 | 328 ± 3
CC(=O)O.CP(C)CN -> CC(O)OCP(C)CN | 69 ± 3 | 463 ± 9
C[Si](C)(C)CN.N -> C.C[Si](C)(N)CN | -61 ± 2 | 255 ± 2
C[Si](C)(C)CN.N -> CN.C[Si](C)(C)N | -63 ± 2 | 268 ± 2
N.NCC(N)=O -> NCC(N)(N)O | 22 ± 2 | 189 ± 2
N.NCS -> C=N.N.S | 84 ± 1 | 125 ± 1
N.NCS -> NCN.S | 19 ± 1 | 198 ± 1
CN.N -> C=N.N.[H][H] | 139 ± 1 | 310 ± 1
N.NCC=O -> NCC(N)O | -54 ± 1 | 112 ± 1
N.NCC=O -> NCC(N)=O.[H][H] | -17 ± 1 | 265 ± 1
N.NCC=O -> CN.NC=O | -36 ± 1 | 306 ± 2